[1,2] shift of a group: 6 computed examples (gas phase, no zero-point energy; closed-shell steps only)

(barrier, reaction energy; eV)
SNC1=C2CC(CO2)CS1 | SN[C][C@]12C[C@H](CO1)CS2 | 1.27 ± 0.03 | 0.38 ± 0.03
N=CC([O-])OO | [NH-]C(C=O)OO | 1.18 ± 0.02 | 0.61 ± 0.02
CC(S)C(C)(C)SOO | C[C-](C)[S+](OO)C(C)S | 3.02 ± 0.03 | 1.59 ± 0.03
COC1(S)COCCS1 | CO[C-]1COCCS[SH+]1 | 2.97 ± 0.03 | 2.14 ± 0.03
CC(C)(F)Br | C[C-](C)[Br+]F | 3.63 ± 0.02 | 3.19 ± 0.02
NOC#CC(N)(Cl)Br | NO[C]/C(Cl)=C(\N)Br | 1.38 ± 0.03 | -0.11 ± 0.03